Calculated reactions, lowest barriers found (electronic energies, gas phase; reactants and products apart; closed-shell steps only)

COC1=C2[C@H](Br)[Si@H]2N1

| product | barrier (kcal/mol) | reaction energy (kcal/mol) | kind |
|---|---|---|---|
| CO[C@@]12N[Si@@]13[C@@H](Br)[C@@H]23 | 8.9 ± 0.6 | -42.4 ± 0.6 |  |


CCC(Cl)NN.O=C1ON2CNN12

| product | barrier (kcal/mol) | reaction energy (kcal/mol) | kind |
|---|---|---|---|
| CC[C@H](Cl)NN[C@]1(O)ON2CNN21 | 33.1 ± 0.9 | -3.0 ± 0.9 | addition |


COC1(Cl)C=CNC1(C)C

| product | barrier (kcal/mol) | reaction energy (kcal/mol) | kind |
|---|---|---|---|
| C=O.CC1(C)NCC=C1Cl | 54.6 ± 0.8 | 17.9 ± 0.7 | loss of formaldehyde |
| CC1(C)NC=CC1=O.CCl | 55.9 ± 0.7 | -6.5 ± 0.7 | loss of chloromethane |
| CO/C(=C/C=N)C(C)(C)Cl | 56.5 ± 0.7 | 11.2 ± 0.7 |  |
| CC1(C)N=CC=C1Cl.CO | 61.3 ± 0.7 | 10.2 ± 0.7 | loss of methanol |


C=C(C)C1NS1.CONCCN

| product | barrier (kcal/mol) | reaction energy (kcal/mol) | kind |
|---|---|---|---|
| CON(CCN)C[C@H](C)[C@@H]1NS1 | 73.4 ± 0.9 | -19.7 ± 0.8 | addition |


S=CCN1CC1

| product | barrier (kcal/mol) | reaction energy (kcal/mol) | kind |
|---|---|---|---|
| C1SC1N1CC1 | 48.0 ± 0.4 | -5.8 ± 0.4 |  |
| C1=NC1.C=CS | 50.4 ± 0.4 | 27.1 ± 0.4 |  |
| S/C=C/N1CC1 | 59.3 ± 0.4 | 0.4 ± 0.4 | [1,3] hydrogen shift |
| CC/N=C/C=S | 64.3 ± 2.1 | -22.4 ± 0.4 |  |
| CCN1CC1=S | 68.2 ± 2.1 | -6.2 ± 0.4 |  |
| S[C@H]1CN2C[C@@H]12 | 71.8 ± 0.4 | 2.3 ± 0.4 |  |


COC(C)(NN(C)C)SC

| product | barrier (kcal/mol) | reaction energy (kcal/mol) | kind |
|---|---|---|---|
| CO/C(C)=N\N(C)C.CS | 38.9 ± 0.7 | 11.5 ± 0.7 | loss of methanethiol |
| CO.CS/C(C)=N/N(C)C | 48.2 ± 0.7 | 6.6 ± 0.7 | loss of methanol |


BC(O)C#C.ONCC1CC1

| product | barrier (kcal/mol) | reaction energy (kcal/mol) | kind |
|---|---|---|---|
| BC(O)C(=C)ONCC1CC1 | 52.2 ± 0.8 | -36.4 ± 0.8 | addition |


CC(=O)C(C)S.O=C(O)C1BC1

| product | barrier (kcal/mol) | reaction energy (kcal/mol) | kind |
|---|---|---|---|
| C[C@H](S)[C@@](C)(O)OC(=O)[C@@H]1BC1 | 9.1 ± 0.8 | -8.9 ± 0.8 | addition |


O=CNC#CNNS

| product | barrier (kcal/mol) | reaction energy (kcal/mol) | kind |
|---|---|---|---|
| O=CNC1[C]NNS1 | 24.1 ± 0.6 | -17.1 ± 0.6 |  |
| O=CNC#C[NH2+]N[S-] | 42.0 ± 0.6 | 37.0 ± 0.6 | [1,3] hydrogen shift |
| N=NC#CNC=O.S | 42.7 ± 2.1 | 5.8 ± 0.6 | loss of hydrogen sulfide |
| O/C=N/C#CNNS | 43.1 ± 0.6 | 7.9 ± 0.6 | [1,3] hydrogen shift |
| N=C=C=NC=O.NS | 65.9 ± 0.6 | 7.4 ± 0.6 |  |


COC1OCN/C(=C\O)O1

| product | barrier (kcal/mol) | reaction energy (kcal/mol) | kind |
|---|---|---|---|
| COC1OCN=C(C=O)O1.[H][H] | 72.3 ± 0.7 | 17.4 ± 0.7 | loss of hydrogen |
| COCN/C(=C\O)OC=O | 73.9 ± 0.7 | 0.1 ± 0.7 |  |


SC1=CCSC12C=CCO2

| product | barrier (kcal/mol) | reaction energy (kcal/mol) | kind |
|---|---|---|---|
| SC/C=C(/S)c1ccco1 | 43.7 ± 0.7 | 0.4 ± 0.7 |  |
| S=C=CCSC1=CCCO1 | 48.3 ± 0.7 | 21.6 ± 0.7 |  |
| S=C1[C@H]2CS[C@@]13OCC[C@@H]23 | 52.7 ± 0.7 | 20.5 ± 0.7 |  |
| O=CC/C=C1/SCC=C1S | 60.2 ± 0.7 | 1.7 ± 0.7 |  |
| S=C1CCSC12C=CCO2 | 60.4 ± 0.7 | 1.1 ± 0.7 | [1,3] hydrogen shift |
| OC/C=C\c1sccc1S | 63.3 ± 0.7 | -6.6 ± 0.7 |  |
| C=CCOc1sccc1S | 73.5 ± 0.8 | 6.4 ± 0.7 |  |


CNCCSC(O)(O)C(=O)O

| product | barrier (kcal/mol) | reaction energy (kcal/mol) | kind |
|---|---|---|---|
| CNCCS.O=C(O)C(=O)O | 38.8 ± 0.8 | 1.0 ± 0.8 |  |
| CNCCSC(=O)C(=O)O.O | 44.9 ± 0.8 | 1.9 ± 0.8 | loss of water |
| CNCCSC(=O)O.O.[C-]#[O+] | 50.0 ± 0.8 | 4.2 ± 0.8 |  |